Isomers, calculated energies in kcal/mol (electronic energies, gas phase; best shapes found; from a machine-learned potential, ±0.8 kcal/mol)

CC(=O)OC/C=C(/C)F ≈ CC1=CCOC(C)(F)O1 < C=C=CCOC(C)(O)F
0.0, 0.0, 30.9

CO/C(COC(F)(F)F)=N\CCC(C)=O < COC1(COC(F)(F)F)NCC=C(C)O1 < C=C1CCNC(COC(F)(F)F)(OC)O1
0.0, 0.2, 6.6